Isomers by computed energy, kcal/mol (electronic energies, gas phase; best shapes found; ±0.5 kcal/mol)

C[C@@H]1[C@@H](C)C=N[C@@H]1C < CC1=C[C@@H](C)N[C@H]1C < C[C@@H]1[C@H]2C[C@@H]1N[C@@H]2C < C=C[C@H]1C[CH-][NH2+][C@@H]1C
0.0, 5.6, 21.7, 74.0

---

C=C(CCl)C(=O)F < FC1=C(CCl)CO1 < C=C=C(F)OCCl < FC1=[O+][CH-]C1CCl
0.0, 40.8, 52.5, 85.2